Lowest calculated barriers found (gas phase, electronic energies; relative to separate molecules; products apart, ions in contact; closed-shell steps only; from a machine-learned potential)

reactant: C=CC1CN=N1.ONCN1CN1
product: C(CC1CN=N1)ONCN1CN1
barrier: 50 ± 1 kcal/mol
reaction energy: -14 ± 1 kcal/mol

reactant: CN1NNC1=O
product: CN=N.N=C=O
barrier: 33 ± 1 kcal/mol
reaction energy: -12 ± 1 kcal/mol

reactant: CN1NNC1=O
product: CN=C=O.N=N
barrier: 35 ± 1 kcal/mol
reaction energy: -4 ± 1 kcal/mol

reactant: CN1NNC1=O
product: CN1NN=C1O
barrier: 70 ± 1 kcal/mol
reaction energy: 16 ± 1 kcal/mol

reactant: CN1NNC1=O
product: CNNN=C=O
barrier: 80 ± 1 kcal/mol
reaction energy: 6 ± 1 kcal/mol

reactant: CN1NNC1=O
product: C=NNNC=O
barrier: 85 ± 1 kcal/mol
reaction energy: -1 ± 1 kcal/mol

reactant: C[C@H]1[C@@H](C)O[C@@](C)(N)[C@H]1C
product: CC(=N)[C@@H](C)[C@@H](C)[C@@H](C)O
barrier: 62 ± 1 kcal/mol
reaction energy: 9 ± 1 kcal/mol

reactant: C[C@H]1[C@@H](C)O[C@@](C)(N)[C@H]1C
product: C=C1O[C@H](C)[C@H](C)[C@@H]1C.N
barrier: 77 ± 1 kcal/mol
reaction energy: 16 ± 1 kcal/mol

reactant: C[C@H]1[C@@H](C)O[C@@](C)(N)[C@H]1C
product: C=C(N)O[C@H](C)[C@H](C)CC
barrier: 95 ± 1 kcal/mol
reaction energy: 17 ± 1 kcal/mol

reactant: C[C@H]1[C@@H](C)O[C@@](C)(N)[C@H]1C
product: CC[C@@H](C)[C@@H](C)OC(C)=N
barrier: 96 ± 1 kcal/mol
reaction energy: 3 ± 1 kcal/mol

reactant: C[C@H]1[C@@H](C)O[C@@](C)(N)[C@H]1C
product: C[C@H]1[C@@H](C)[C@@H](C)O[C@H]1CN
barrier: 111 ± 1 kcal/mol
reaction energy: 9 ± 1 kcal/mol

reactant: OP1CCON=C1Cl
product: C=C.O=P/C(Cl)=N\O
barrier: 43 ± 1 kcal/mol
reaction energy: 35 ± 1 kcal/mol

reactant: OP1CCON=C1Cl
product: N=C(Cl)P(O)CC=O
barrier: 50 ± 2 kcal/mol
reaction energy: -34 ± 1 kcal/mol

reactant: OP1CCON=C1Cl
product: OP(Cl)C1=NOCC1
barrier: 61 ± 1 kcal/mol
reaction energy: -27 ± 1 kcal/mol

reactant: OP1CCON=C1Cl
product: C=CP(O)/C(Cl)=N\O
barrier: 78 ± 1 kcal/mol
reaction energy: 10 ± 1 kcal/mol

reactant: OP1CCON=C1Cl
product: C=CP(O)C(Cl)N=O
barrier: 78 ± 1 kcal/mol
reaction energy: 26 ± 1 kcal/mol

reactant: CCC(=C=C(C)O)C(C)=C=S
product: CCC1=C(C)C(=S)/C1=C(\C)O
barrier: 22 ± 1 kcal/mol
reaction energy: -18 ± 1 kcal/mol

reactant: CCC(=C=C(C)O)C(C)=C=S
product: CC/C(=C/C(C)=O)C(C)=C=S
barrier: 47 ± 1 kcal/mol
reaction energy: -19 ± 1 kcal/mol

reactant: CCC(=C=C(C)O)C(C)=C=S
product: CCC(/C=C(/C)O)=C1/CC1=S
barrier: 49 ± 1 kcal/mol
reaction energy: 5 ± 1 kcal/mol

reactant: CCC(=C=C(C)O)C(C)=C=S
product: C=C(O)C1=C(CC)C1(C)C=S
barrier: 57 ± 1 kcal/mol
reaction energy: 12 ± 1 kcal/mol

reactant: CCC(=C=C(C)O)C(C)=C=S
product: C/C=C(/C=C(\C)O)C(C)=C=S
barrier: 65 ± 1 kcal/mol
reaction energy: -12 ± 1 kcal/mol

reactant: CCC(=C=C(C)O)C(C)=C=S
product: C=C=C=S.CCC#CC(C)O
barrier: 65 ± 1 kcal/mol
reaction energy: 46 ± 1 kcal/mol

reactant: CCC(=C=C(C)O)C(C)=C=S
product: CC.CC(=O)C#CC(C)=C=S
barrier: 83 ± 1 kcal/mol
reaction energy: 16 ± 1 kcal/mol

reactant: C=C/C(C)=N/CN=C=S
product: C=CC(C)(N=C)SC#N
barrier: 30 ± 1 kcal/mol
reaction energy: 11 ± 1 kcal/mol

reactant: C=C/C(C)=N/CN=C=S
product: CC1=CCC(=S)N2CN12
barrier: 66 ± 1 kcal/mol
reaction energy: 31 ± 1 kcal/mol

reactant: C=C/C(C)=N/CN=C=S
product: C/C=C(C)\N=C\N=C=S
barrier: 69 ± 1 kcal/mol
reaction energy: -4 ± 1 kcal/mol

reactant: C=C/C(C)=N/CN=C=S
product: C=CC1=NCN=C(S)C1
barrier: 74 ± 1 kcal/mol
reaction energy: -5 ± 1 kcal/mol

reactant: CCC(N)NP
product: CCC=N.NP
barrier: 49 ± 1 kcal/mol
reaction energy: 16 ± 1 kcal/mol

reactant: CCC(N)NP
product: CC/C=N/P.N
barrier: 50 ± 1 kcal/mol
reaction energy: 14 ± 1 kcal/mol

reactant: CCC(N)NP
product: CCC([NH3+])[N-]P
barrier: 52 ± 1 kcal/mol
reaction energy: 48 ± 1 kcal/mol

reactant: CCC(N)NP
product: C/C=C/NP.N
barrier: 78 ± 1 kcal/mol
reaction energy: 15 ± 1 kcal/mol

reactant: CCC(N)NP
product: CC.N=CNP
barrier: 97 ± 1 kcal/mol
reaction energy: 9 ± 1 kcal/mol

reactant: COC(=O)C[NH+](C)C
product: CO/C(O)=C\[NH+](C)C
barrier: 70 ± 1 kcal/mol
reaction energy: 23 ± 1 kcal/mol

reactant: COC(=O)C[NH+](C)C
product: CO.C[NH+](C)C=C=O
barrier: 76 ± 1 kcal/mol
reaction energy: 47 ± 1 kcal/mol

reactant: COC(=O)C[NH+](C)C
product: COC1(O)C[NH+](C)C1
barrier: 82 ± 1 kcal/mol
reaction energy: 27 ± 1 kcal/mol

reactant: COC(=O)C[NH+](C)C
product: COCC(=O)[NH+](C)C
barrier: 88 ± 1 kcal/mol
reaction energy: 22 ± 1 kcal/mol

reactant: COC(=O)C[NH+](C)C
product: C=[N+](C)C.COC=O
barrier: 100 ± 1 kcal/mol
reaction energy: 26 ± 1 kcal/mol

reactant: CC(C)=C1C(=S)C1C
product: C=C(C)C1=C(S)C1C
barrier: 31 ± 1 kcal/mol
reaction energy: 7 ± 1 kcal/mol

reactant: C=C/C(N=O)=C(/C)O
product: C/C=C(/N=O)C(C)=O
barrier: 26 ± 1 kcal/mol
reaction energy: -2 ± 1 kcal/mol

reactant: C=C/C(N=O)=C(/C)O
product: C=C/C(=N/O)C(=C)O
barrier: 26 ± 1 kcal/mol
reaction energy: -5 ± 1 kcal/mol

reactant: C=C/C(N=O)=C(/C)O
product: CC(=O)C1=NOCC1
barrier: 38 ± 1 kcal/mol
reaction energy: -29 ± 1 kcal/mol

reactant: C=CC(C=C)OC(=O)CCC
product: C=C/C=C/COC(=O)CCC
barrier: 42 ± 1 kcal/mol
reaction energy: -5 ± 1 kcal/mol

reactant: C=CC(C=C)OC(=O)CCC
product: C=C/C(=C/C)OC(=O)CCC
barrier: 57 ± 1 kcal/mol
reaction energy: -7 ± 1 kcal/mol

reactant: C=CC(C=C)OC(=O)CCC
product: CCCC(=O)O[C@H]1[C@H]2CC[C@H]21
barrier: 58 ± 1 kcal/mol
reaction energy: 11 ± 1 kcal/mol

reactant: C=CC(C=C)OC(=O)CCC
product: C=C[C@H]1O/C(=C/CC)O[C@H]1C
barrier: 59 ± 1 kcal/mol
reaction energy: 11 ± 1 kcal/mol

reactant: C=CC(C=C)OC(=O)CCC
product: C=C=CC=C.CCCC(=O)O
barrier: 60 ± 1 kcal/mol
reaction energy: 21 ± 1 kcal/mol

reactant: CCPC(C)=O.O=Cc1ccco1
product: CC/P=C(\C)OC(O)c1ccco1
barrier: 26 ± 1 kcal/mol
reaction energy: 1 ± 1 kcal/mol

reactant: CCPC(C)=O.O=Cc1ccco1
product: C=C(OC1CC=C(C=O)O1)PCC
barrier: 51 ± 1 kcal/mol
reaction energy: 9 ± 1 kcal/mol

reactant: CCPC(C)=O.O=Cc1ccco1
product: C=C(O[C@H]1C=CO[C@@H]1C=O)PCC
barrier: 53 ± 1 kcal/mol
reaction energy: 18 ± 1 kcal/mol